Calculated reactions, lowest barriers found (gas phase, electronic energies; relative to separate molecules; products apart, ions in contact; closed-shell steps only; from a machine-learned potential)

Start: C=C=CC[C@]1(Cl)CO[C@@H](C)O1

| product | reaction energy (kcal/mol) | barrier (kcal/mol) |
|---|---|---|
| C=C=C/C=C1/COC(C)O1.Cl | 15.2 ± 0.8 | 36.8 ± 0.8 |
| C=C=CCC(=O)COC(C)Cl | 4.5 ± 0.8 | 51.8 ± 0.8 |
| C=C=CCC(=O)CCl.CC=O | 15.0 ± 0.8 | 57.8 ± 0.8 |
| C=C=CCC(O)(Cl)COC=C | 16.4 ± 0.8 | 63.8 ± 0.8 |
| C=C=CCC(Cl)(CO)OC=C | 18.4 ± 0.8 | 74.0 ± 0.8 |
| C=C=C/C=C(\Cl)COC(C)O | 9.6 ± 0.8 | 74.2 ± 0.8 |
| C=C=CC/C(Cl)=C/OC(C)O | 12.5 ± 0.8 | 86.6 ± 0.8 |


Start: BNC(=O)OC.C/N=C1/CNO1

| product | reaction energy (kcal/mol) | barrier (kcal/mol) |
|---|---|---|
| BNC(=O)N1C/C(=N/C)O1.CO | 16.1 ± 0.8 | 47.0 ± 0.8 |


Start: C[C@]1(F)C[SiH2][C@](C)(N)S1

| product | reaction energy (kcal/mol) | barrier (kcal/mol) |
|---|---|---|
| C=C(N)[SiH2]CC(C)(F)S | 13.1 ± 0.6 | 42.7 ± 0.6 |
| CC1=C[SiH2]C(C)(N)S1.F | 9.3 ± 0.7 | 44.5 ± 0.6 |
| C=C(F)C[SiH2]C(C)(N)S | 17.9 ± 0.6 | 58.2 ± 0.6 |
| C=C1C[SiH2]C(C)(N)S1.F | 15.4 ± 0.6 | 62.0 ± 0.6 |
| C=C1[SiH2]CC(C)(F)S1.N | 11.5 ± 0.6 | 73.1 ± 0.6 |
| C/C(F)=C/[SiH2]C(C)(N)S | 14.0 ± 0.6 | 75.8 ± 0.7 |


Start: CC1(C(N)(O)F)COC1

| product | reaction energy (kcal/mol) | barrier (kcal/mol) |
|---|---|---|
| CC1(C(N)=O)COC1.F | -0.9 ± 0.6 | 24.6 ± 0.7 |
| CC1(C(=N)O)COC1.F | 11.9 ± 0.6 | 32.4 ± 0.6 |
| CC1(C(=O)F)COC1.N | 7.3 ± 0.6 | 40.6 ± 0.6 |
| CC1(C(=N)F)COC1.O | 16.8 ± 0.6 | 60.2 ± 0.6 |
| C=C(C)C(N)(O)F.C=O | 11.4 ± 0.7 | 67.8 ± 0.6 |


Start: C=C(C#CC(C=O)CC)C=S

| product | reaction energy (kcal/mol) | barrier (kcal/mol) |
|---|---|---|
| CC[C@H](C=O)C1=C=C2C[C@@H]2S1 | 45.9 ± 0.8 | 52.3 ± 0.8 |
| C=C(C=S)C1=C=C(CC)CO1 | 30.3 ± 0.8 | 59.9 ± 0.8 |
| C[C@H]1CC(C=S)=C=C[C@H]1C=O | 7.5 ± 0.8 | 125.9 ± 0.8 |


Start: CCC/C=C(\N)CC(C)O

| product | reaction energy (kcal/mol) | barrier (kcal/mol) |
|---|---|---|
| C=CC/C(N)=C/CCC.O | 15.5 ± 0.7 | 69.3 ± 0.7 |
| CCC/C=C(\[NH3+])[CH-]C(C)O | 58.1 ± 0.7 | 75.2 ± 0.7 |
| CC=O.CCC/C=C(/C)N | 14.2 ± 0.7 | 88.0 ± 0.7 |
| C.CCC/C=C(\N)CC=O | 11.9 ± 0.7 | 91.1 ± 0.7 |
| CC(C)O.CCCC=C=N | 30.8 ± 0.7 | 110.2 ± 0.7 |


Start: CPNC1CP1C

| product | reaction energy (kcal/mol) | barrier (kcal/mol) |
|---|---|---|
| CPC/C=N/PC | -1.1 ± 0.5 | 45.0 ± 0.5 |
| CP/C=C/NPC | -3.4 ± 0.5 | 52.3 ± 2.1 |
| C=PCCNPC | 6.6 ± 0.5 | 54.9 ± 0.6 |
| C=P.CP1CC1N | 33.8 ± 0.5 | 60.4 ± 0.5 |


Start: CC/C(=N/C(S)S)C(C)Br

| product | reaction energy (kcal/mol) | barrier (kcal/mol) |
|---|---|---|
| CC/C(=[NH+]/[C@H]([S-])S)[C@H](C)Br | 17.0 ± 0.7 | 28.0 ± 0.7 |
| CC/C(=N/C=S)C(C)Br.S | 10.7 ± 0.7 | 39.5 ± 0.7 |
| C/C=C(\CC)[NH+]=C(S)S.[Br-] | -6.5 ± 0.8 | 44.7 ± 0.8 |
| C/C=C(\N=C\S)C(C)Br.S | 12.3 ± 0.7 | 56.5 ± 0.8 |
| C/C=C(/CC)[NH+]=C(S)S.[Br-] | -7.7 ± 0.8 | 59.1 ± 0.8 |
| Br.C/C=C(/CC)N=C(S)S | 8.2 ± 0.8 | 61.9 ± 0.8 |
| C/C=C(\NC(S)S)C(C)Br | 1.8 ± 0.7 | 69.8 ± 0.7 |